Isomers, calculated energies in kcal/mol (gas phase, no zero-point energy; best shapes found; machine-learned potential)

CC(Cl)S/C(O)=N/CSN=N  0
CC(Cl)S/C(O)=N\CSN=N  1 ± 1
C=N[C@](O)(NN=S)S[C@@H](C)Cl  10 ± 1

CO[C@]1(C)SSNC[C@@H]1CN  0
CO[C@](C)(S)[C@H](/C=N/S)CN  19 ± 2
CO[C@](C)(S)[C@@H](CN)CN=S  37 ± 2

CP1CCCC(Cl)O1  0
CP1CCC(CCl)O1  1 ± 1
CP(O)CC/C=C/Cl  12 ± 1

COC(CF)N/N=C/N  0
CO/C(CF)=N/NCN  1 ± 1
COC(CF)/N=N/CN  9 ± 1

O/N=C1\CCCO1  0
O=CCC/C=N\O  5 ± 1
O=NC1CCCO1  20 ± 1
O=NC1CCOC1  23 ± 1
C=CCC(O)N=O  28 ± 1
O=N/C=C\CCO  30 ± 1
O=[N+]1CCCC1[O-]  42 ± 1

C=C1CC=C1SN  0
C#C/C(=C\C)SN  4 ± 1
C=C=C(C=C)SN  5 ± 1